Easiest reactions found, calculated (gas phase, no zero-point energy; products apart, ions in contact; ±0.02 eV)

# CC(C)(S)C(N)(N)Cl
→ CC(C)(S)C(N)=[NH2+].[Cl-]: Ea = 0.52 eV, ΔE = 0.14 eV
→ CC(C)(Cl)C(N)(N)S: Ea = 1.52 eV, ΔE = 0.12 eV
→ CC(C)(S)C(=N)N.Cl: Ea = 2.29 eV, ΔE = 0.35 eV
→ C=C(C)C(N)(N)Cl.S: Ea = 2.99 eV, ΔE = 0.99 eV